Calculated relative energies of isomers, eV (gas phase, electronic energies; best shapes found; machine-learned potential, ±0.02 eV)

CSC(=O)CC(N)=O  0.00
COC(=S)CC(N)=O  0.74
COC(=S)/C=C(\N)O  1.03
CO/C(S)=C/C(N)=O  1.10
COC(=S)CC(=N)O  1.19
CO/C(S)=C\C(N)=O  1.47

---

COC(=S)CCC#N  0.00
CO/C(S)=C/CC#N  0.73
C=C=NSC(=C)OC  2.34